Calculated barriers (gas phase, no zero-point energy; closed-shell steps only; ±10 kJ/mol)

reaction, barrier (kJ/mol)
FC(F)(F)c1ccc(/N=C/C=C/C2CO2)cc1 >> CC(=O)/C=C/C=N/c1ccc(C(F)(F)F)cc1  276